Easiest reactions found, calculated (electronic energies, gas phase; products apart; closed-shell steps only)

# C=C[C@@H]1COC[C@@]1(O)F

| product | barrier (kJ/mol) | reaction energy (kJ/mol) | kind |
|---|---|---|---|
| C/C=C/COCC(=O)F | 156 ± 3 | -1 ± 3 |  |
| C=CC1COCC1=O.F | 185 ± 3 | 39 ± 3 | loss of hydrogen fluoride |
| C=CC1=C(O)COC1.F | 229 ± 3 | 62 ± 3 | loss of hydrogen fluoride |
| C=CC1COC=C1O.F | 263 ± 3 | 92 ± 3 | loss of hydrogen fluoride |
| F[C@]12COC[C@H]1CCO2 | 304 ± 3 | -46 ± 3 |  |

* * *

# CC1(NCF)CN1

| product | barrier (kJ/mol) | reaction energy (kJ/mol) | kind |
|---|---|---|---|
| C=NC1(C)CN1.F | 182 ± 2 | 59 ± 2 | loss of hydrogen fluoride |
| C/C(CN)=N\CF | 217 ± 9 | -45 ± 2 |  |
| C/C(CN)=N/CF | 218 ± 2 | -38 ± 2 |  |
| C/C(CN)=[NH+]/[CH-]F | 223 ± 2 | 128 ± 2 |  |
| [CH2-]/[NH+]=C(/C)NCF | 229 ± 2 | 95 ± 2 | ring opening |
| CC1=NC1.NCF | 269 ± 2 | 97 ± 2 |  |
| CN/C(C)=N/CF | 348 ± 2 | -75 ± 2 |  |
| C=C1CN1.NCF | 367 ± 2 | 131 ± 2 |  |

* * *

# CC(C)=C(C)C(C)C=O

| product | barrier (kJ/mol) | reaction energy (kJ/mol) | kind |
|---|---|---|---|
| CC1=C(C)C(C)(C)OC1 | 278 ± 2 | -30 ± 2 |  |
| CC1=C(C)[C@@H](C)[C@@H](O)C1 | 308 ± 2 | -46 ± 2 |  |
| C=C1C(C)COC1(C)C | 313 ± 2 | -11 ± 2 |  |

* * *

# F/C(=C\c1ccco1)C1CC1

| product | barrier (kJ/mol) | reaction energy (kJ/mol) | kind |
|---|---|---|---|
| C=C/C=C(/F)Cc1ccco1 | 251 ± 9 | -20 ± 3 |  |
| C=C(C)/C(F)=C/c1ccco1 | 303 ± 9 | -49 ± 3 |  |
| O/C=C\C=C=C=C(F)C1CC1 | 391 ± 3 | 191 ± 3 |  |
| F[C@@]1(C2CC2)C=C2C=C[C@@H]1O2 | 484 ± 9 | 320 ± 3 | ring closure (ring of 5) |

* * *

# CC1BOCO1

| product | barrier (kJ/mol) | reaction energy (kJ/mol) | kind |
|---|---|---|---|
| CC1=[O+]CO[BH2-]1 | 134 ± 2 | 121 ± 2 | [1,2] hydrogen shift |
| BOCOC=C | 204 ± 2 | 108 ± 2 |  |
| CC1[BH2-]OC=[O+]1 | 222 ± 2 | 64 ± 2 | hydrogen shift |
| C=[O+][BH-]1OC1C | 232 ± 2 | 165 ± 2 | [1,3] shift of a group |
| C=CBOCO | 266 ± 2 | 30 ± 2 |  |

* * *

# C/C=C\N(C)N1CCC1(N)F

| product | barrier (kJ/mol) | reaction energy (kJ/mol) | kind |
|---|---|---|---|
| C/C=C\N(C)N1CCC1=N.F | 98 ± 3 | 29 ± 3 | loss of hydrogen fluoride |
| C/C=C\N(C)N1CC=C1N.F | 118 ± 3 | 94 ± 3 | loss of hydrogen fluoride |
| C.C=C/C=N/N1CCC1(N)F | 249 ± 9 | 2 ± 3 | loss of methane |
| C=C(N)F.C=NN(C)/C=C\C | 269 ± 9 | 61 ± 3 | retro-[2+2] cycloaddition |